Calculated relative energies of isomers, kJ/mol (gas phase, electronic energies; best shapes found; machine-learned potential)

isomer,energy
NCC(F)=S,0
NC1(F)CS1,12 ± 1
N/C=C(\F)S,22 ± 2
N[C@@H]1S[C@@H]1F,22 ± 2
FC1(S)CN1,82 ± 1

---

isomer,energy
C/C(=C1\CC=CO1)C(C)N,0
C/C(=C/C=C\C=O)C(C)N,2 ± 3
CC(=C=CCC=O)C(C)N,66 ± 3

---

isomer,energy
C=[N+](C)COc1ccccc1,0
CN1C[O+]=C2C=CC=CC2C1,32 ± 3
C=NC[O+](C)c1ccccc1,127 ± 3

---

isomer,energy
C=C1CCC(F)(C(C)C)N1,0
C=C(CC)/N=C(\F)C(C)C,62 ± 3
CCC1=NC(F)(C(C)C)C1,81 ± 3
CC(C)[C@@H](F)/N=C1/C[C@H]1C,165 ± 3

---

isomer,energy
C#CN(O)C(=C/Cl)/N=C(\S)Br,0
C#CN(O)C(=C\Cl)/N=C(/S)Br,11 ± 3
C#CN(O)C1=N[C@@](S)(Br)[C@H]1Cl,23 ± 3
C=C=[N+]([O-])C1=N[C@@](S)(Br)[C@H]1Cl,67 ± 3
C#CN(O)C1=[NH+][C@@]([S-])(Br)[C@H]1Cl,95 ± 3

---

isomer,energy
COC1(Cl)OCB(C)S1,0
C[S+]1C[BH-]1COC(=O)Cl,48 ± 3
COC1(Cl)OC[BH-]2C[S+]21,112 ± 3

---

isomer,energy
CC1=CS[C@@]2(Cl)CC(=O)[C@@H]12,0
CC1=C2C(=O)CC2(Cl)SC1,41 ± 3
C/C(=C\S)C1=C(Cl)CC1=O,55 ± 3
CC(C=S)C1=C(Cl)CC1=O,84 ± 3
CC1=CSC2(O)CC(Cl)=C12,88 ± 3
C[C@@H]1C2=C3C[C@]2(Cl)S[C@@H]1O3,271 ± 3

---

isomer,energy
C=C/C(=C/C=O)N=O,0
O[C@@H]1ON=C2C=C[C@@H]21,7 ± 2
O=CC1CC=C1N=O,25 ± 2
C1[C@@H]2O[C@H]3ON=C2[C@@H]13,164 ± 2

---

isomer,energy
C=C1[C@H](C)N=C(C)S[C@@H]1N,0
CC1=N[C@@H](C)[C@@]2(C)N[C@H]2S1,33 ± 3
CC(=S)N[C@@H](C)[C@]1(C)C=N1,98 ± 3
C/C(S)=N/[C@@H](C)[C@]1(C)C=N1,147 ± 3

---

isomer,energy
C=CN(C(=O)F)C(=O)Cl,0
C=C/N=C(\Cl)OC(=O)F,58 ± 3
O=C(F)OC1(Cl)CC=N1,85 ± 3